Loss of hydrogen bromide, calculated (gas phase, electronic energies; products apart; closed-shell steps only; from a machine-learned potential, ±0.6 kcal/mol)

(reaction energy, barrier; kcal/mol)
CC(=O)C1(Br)CCN1 | Br.CC(=O)C1=NCC1 | 16.8 | 21.8
F[C@@]1(Br)C[C@@H]2C[C@@H]2N1 | Br.FC1=C[C@@H]2C[C@@H]2N1 | 23.8 | 26.4
CC(C)C(C)(S)Br | Br.CC(C)=C(C)S | 16.9 | 37.3
CC(=O)C1=CCC1(C)Br | Br.C=C1CC=C1C(C)=O | 22.9 | 47.7
CC(=O)C1(Br)CCN1 | Br.CC(=O)C1=CCN1 | 26.4 | 28.2
CC1=C(CS)/C(=C(\O)Br)CC1 | Br.CC1=C(CS)C(=C=O)CC1 | 14.9 | 42.5
CC(=O)C1(Br)CCN1 | Br.C=NC(=C)C(C)=O | 14.5 | 54.0
CC(=C=CBr)C#CCF | Br.C#CC(=C)C#CCF | 20.1 | 48.9
NC1(Br)CSN1 | Br.N=C1CSN1 | 11.0 | 48.8
CC(C)(S)CCBr | Br.C=CC(C)(C)S | 20.9 | 57.9
OC1(CBr)CCCCS1 | Br.O=C1CCCCCS1 | 8.2 | 60.3
CC(Br)C1NN1 | Br.CC=C1NN1 | 29.9 | 69.1